Isomers by computed energy, kcal/mol (gas phase, no zero-point energy; best shapes found; ±0.5 kcal/mol)

isomer,energy
C/C(O)=C/C=O,0
CC(=O)CC=O,6
CC1=COCO1,24
CC(=O)C1CO1,27
C=C(O)C1CO1,36
C=C1OC1CO,48
C/C(O)=C1/CO1,50